Calculated reactions, lowest barriers found (electronic energies, gas phase; products apart; closed-shell steps only)

From C[Si@H](N)[C@@](C)(O)ON
* CC(=O)[SiH](C)N.NO, barrier 47.0 ± 0.6 kcal/mol; ΔE = +14.1 ± 0.6 kcal/mol

From CCC(C)N(CCl)OC
* CCC(C)/N=C/Cl.CO, barrier 59.8 ± 0.6 kcal/mol; ΔE = -21.1 ± 0.6 kcal/mol
* CC/C(C)=N/CCl.CO, barrier 61.4 ± 0.6 kcal/mol; ΔE = -20.5 ± 0.7 kcal/mol

From C[C@]12CC[C@](F)(PBr)[C@H](C1)S2
* C[C@]12CC/C(=P/Br)[C@H](C1)S2.F, barrier 49.1 ± 0.8 kcal/mol; ΔE = +6.4 ± 0.8 kcal/mol
* C[C@]12CC/C(=P\Br)[C@H](C1)S2.F, barrier 50.7 ± 0.8 kcal/mol; ΔE = +4.9 ± 0.8 kcal/mol
* C[C@@]12CC[C@@](F)(S1)[C@H](PBr)C2, barrier 54.0 ± 2.2 kcal/mol; ΔE = -11.1 ± 0.8 kcal/mol
* C=CC(F)(CCC(C)=S)PBr, barrier 54.3 ± 2.1 kcal/mol; ΔE = +19.4 ± 0.8 kcal/mol
* C[C@]12CC=C(F)[C@H](C1)S2.PBr, barrier 56.4 ± 0.8 kcal/mol; ΔE = +28.6 ± 0.8 kcal/mol
* C=C1CC[C@](F)(PBr)[C@@H](S)C1, barrier 57.1 ± 2.1 kcal/mol; ΔE = +4.1 ± 0.8 kcal/mol
* CC1=CC[C@](F)(PBr)[C@@H](S)C1, barrier 58.3 ± 2.1 kcal/mol; ΔE = -3.0 ± 0.8 kcal/mol

From CC12SCCC1=C2Cl
* CC1=C([C]Cl)CCS1, barrier 15.0 ± 0.6 kcal/mol; ΔE = +0.3 ± 0.6 kcal/mol
* CC1=C2CCSC12Cl, barrier 33.0 ± 0.6 kcal/mol; ΔE = -3.8 ± 0.6 kcal/mol
* C=C1C(C)=C1Cl.C=S, barrier 39.9 ± 0.7 kcal/mol; ΔE = +38.2 ± 0.6 kcal/mol
* C=C1C(Cl)=C1CCS, barrier 44.9 ± 0.6 kcal/mol; ΔE = +12.1 ± 0.6 kcal/mol
* CC1=C(CC=S)C1Cl, barrier 65.2 ± 0.7 kcal/mol; ΔE = +0.1 ± 0.6 kcal/mol